Isomers by computed energy, kJ/mol (gas phase, no zero-point energy; best shapes found; ±2 kJ/mol)

| isomer | energy |
|---|---|
| C=C1C[C@](C)(O)[C@@H](O)O1 | 0 |
| C=C1OC(C)(C)OC1O | 12 |
| C=C(C)OC(O)C(C)=O | 27 |
| C=C1CO[C@H](C)[C@@H](O)O1 | 58 |
| CC(=O)CO/C(C)=C/O | 73 |

---

| isomer | energy |
|---|---|
| C[C@H]1C[C@](C)(C=O)[C@@H](F)O1 | 0 |
| C[C@@H]1C[C@](C)(C=O)[C@@H](F)O1 | 1 |
| C[C@@]1([C@H](O)F)C=CCOC1 | 46 |
| C=CC[C@](C)(C=O)[C@H](O)F | 63 |
| C=CCO/C=C(\C)C(O)F | 134 |